Lowest calculated barriers found (gas phase, electronic energies; relative to the pair in contact; products in contact; closed-shell steps only; machine-learned potential)

# C[O-].O=[N+]([O-])OCc1ccc([N+](=O)[O-])cc1

| product | barrier (kcal/mol) | reaction energy (kcal/mol) | kind |
|---|---|---|---|
| CO.O=Cc1ccc([N+](=O)[O-])cc1.O=N[O-] | 3.0 ± 1.1 | -63.2 ± 1.1 | loss of methanol |

* * *

# C=[O+]C.CO[N+](=O)[O-]

| product | barrier (kcal/mol) | reaction energy (kcal/mol) | kind |
|---|---|---|---|
| COC=[OH+].CON=O | 43.8 ± 0.6 | -52.5 ± 0.6 |  |
| C=O.CO[N+](=O)OC | 51.4 ± 0.6 | 2.9 ± 0.6 | substitution at carbon |

* * *

# C=[O+]C.O=[N+]([O-])OCc1ccc(F)cc1

| product | barrier (kcal/mol) | reaction energy (kcal/mol) | kind |
|---|---|---|---|
| C=O.CO[N+](=O)OCc1ccc(F)cc1 | 53.2 ± 1.1 | 2.9 ± 1.1 | substitution at carbon |

* * *

# C=[O+]C.Nc1ccc(CO[N+](=O)[O-])cc1

| product | barrier (kcal/mol) | reaction energy (kcal/mol) | kind |
|---|---|---|---|
| C=C1C=CC(=[NH2+])C=C1.C=O.CO[N+](=O)[O-] | 53.2 ± 1.1 | -13.3 ± 1.1 | loss of formaldehyde |

* * *

# O=N[O-].O=[N+]([O-])OCc1ccc(F)cc1

| product | barrier (kcal/mol) | reaction energy (kcal/mol) | kind |
|---|---|---|---|
| O=NOCc1ccc(F)cc1.O=[N+]([O-])[O-] | 15.1 ± 1.1 | -11.8 ± 1.1 | substitution at carbon |

* * *

# O=N[O-].O=[N+]([O-])CO[N+](=O)[O-]

| product | barrier (kcal/mol) | reaction energy (kcal/mol) | kind |
|---|---|---|---|
| O=NO.O=[N+]([O-])OC=[N+]([O-])[O-] | 6.6 ± 0.8 | 6.0 ± 0.8 | hydrogen transfer between molecules |
| O=NOC[N+](=O)[O-].O=[N+]([O-])[O-] | 26.9 ± 0.8 | -10.3 ± 0.8 |  |

* * *

# O=N[O-].O=[N+]([O-])OCF

| product | barrier (kcal/mol) | reaction energy (kcal/mol) | kind |
|---|---|---|---|
| O=NOCF.O=[N+]([O-])[O-] | 18.1 ± 0.7 | -13.8 ± 0.7 | substitution at carbon |
| O=CF.O=NO.O=N[O-] | 18.9 ± 0.6 | -55.1 ± 0.6 |  |

* * *

# C=[OH+].O=[N+]([O-])OCBr

| product | barrier (kcal/mol) | reaction energy (kcal/mol) | kind |
|---|---|---|---|
| C=O.O=[N+]=O.OCBr | 6.2 ± 0.6 | 5.3 ± 0.6 | loss of formaldehyde |
| C=[O+]CO.O=[N+]=O.[Br-] | 49.4 ± 2.1 | 23.1 ± 2.1 | loss of bromide |